Addition, calculated barrier and reaction energy (electronic energies, gas phase; relative to separate molecules; closed-shell steps only; ±0.8 kcal/mol)

barrier, reaction energy in kcal/mol
C=C1CC1(O)Br.C=N/N=C(\N)Cl → C=N/N=C(/Cl)NC[C@H]1C[C@@]1(O)Br: 58.6, -28.1
C1=NCCC1.C=CNP → C[C@H](NP)[C@H]1CCC=N1: 38.6, -23.2
Clc1coc(Cl)n1.OC1=CSBO1 → O=C1OBS[C@H]1[C@@]1(Cl)COC(Cl)=N1: 26.9, -32.0
C[C@H]1S[C@@]1(C)O.O=C1N=CC1=S → C[C@H]1S[C@@]1(C)OSC1=CNC1=O: 59.2, -1.7
Clc1coc(Cl)n1.OC1=CSBO1 → OC1=CSB(C2(Cl)N=C(Cl)CO2)O1: 37.1, -18.8
C=C1CSP1C.O=COC#CO → CP1SCC1CC(=C=O)OC=O: 12.9, -62.9
N#CCCP.O=C(S)C(=O)Cl → N#CCCPC(O)(S)C(=O)Cl: 41.9, -10.7
C/C=N/C1NO1.CC(N)=O → CC(=N)O[C@H](C)N[C@H]1NO1: 18.9, -3.6
N=C1CCSS1.NC(F)C=C=O → N=C1C[C@H](C(=O)C[C@H](N)F)SS1: 63.8, -28.0
C=CCCCS.C[Si]1(C)C=C1 → CC(CCCS)C1=C[Si]1(C)C: 81.0, -28.8
C/C=N/C1NO1.CC(N)=O → CC(=N)O[C@H](C)N[C@@H]1NO1: 18.4, -4.5
CC(C)(O)CF.CC(C)=C=CS → CC(C)/C(=C\S)OC(C)(C)CF: 58.8, -22.9
N=C(O)CCS.NC(C=O)C=S → NC(C=O)CSN/C(O)=C\CS: 35.0, -2.0
C=C(Br)CSP.C=C(C)OC=N → C=C(CCC(Br)CSP)OC=N: 35.3, -24.7
C1=CC2=CN2C1.OC1=CC12CC2 → O=C1[C@H]([C@@H]2CCN3C=C23)C12CC2: 26.2, -55.5